Calculated reactions, lowest barriers found (gas phase, electronic energies; reactants and products apart; closed-shell steps only)

Reactant: N/C=N\N(OO)C1=CCC1
Product: N=C/N=N/C1=CCC1.OO
Barrier: 97 ± 3 kJ/mol
Reaction energy: -9 ± 3 kJ/mol

Reactant: C=CN(C)CC#N
Product: C/C=[N+](/C)[CH-]C#N
Barrier: 180 ± 2 kJ/mol
Reaction energy: 62 ± 2 kJ/mol

Reactant: C=CN(C)CC#N
Product: C=C=NC/C=N/C
Barrier: 218 ± 2 kJ/mol
Reaction energy: 90 ± 2 kJ/mol

Reactant: C=CN(C)CC#N
Product: C=C=NC/C=N\C
Barrier: 230 ± 2 kJ/mol
Reaction energy: 106 ± 2 kJ/mol

Reactant: C=CN(C)CC#N
Product: C=C=N.C=CN=C
Barrier: 306 ± 2 kJ/mol
Reaction energy: 169 ± 2 kJ/mol

Reactant: C=CN(C)CC#N
Product: C=C=N.C=C=NC
Barrier: 341 ± 2 kJ/mol
Reaction energy: 190 ± 2 kJ/mol

Reactant: C=CN(C)CC#N
Product: CN1C=CC(=N)C1
Barrier: 408 ± 2 kJ/mol
Reaction energy: -31 ± 2 kJ/mol

Reactant: CN1NC2N/C(=N\F)C2=CP1
Product: CN1[NH2+]C2NC([N-]F)=C2C=P1
Barrier: 204 ± 3 kJ/mol
Reaction energy: 118 ± 3 kJ/mol

Reactant: CN1NC2N/C(=N\F)C2=CP1
Product: CN1[NH2+]C2N=C([N-]F)C2=CP1
Barrier: 233 ± 3 kJ/mol
Reaction energy: 169 ± 3 kJ/mol

Reactant: CN1NC2N/C(=N\F)C2=CP1
Product: CN1NC2NC(F)=NC2=CP1
Barrier: 282 ± 4 kJ/mol
Reaction energy: -263 ± 3 kJ/mol

Reactant: CN1NC2N/C(=N\F)C2=CP1
Product: CN1NC=C(/C(N)=N/F)C=P1
Barrier: 294 ± 3 kJ/mol
Reaction energy: -111 ± 3 kJ/mol

Reactant: CN1NC2N/C(=N\F)C2=CP1
Product: CN1N/C=[NH+]\C([N-]F)=C=CP1
Barrier: 296 ± 9 kJ/mol
Reaction energy: 265 ± 9 kJ/mol

Reactant: CN1NC2N/C(=N\F)C2=CP1
Product: CN1[N-]C2[NH2+]/C(=N\F)C2=CP1
Barrier: 298 ± 3 kJ/mol
Reaction energy: 257 ± 3 kJ/mol

Reactant: CN1NC2N/C(=N\F)C2=CP1
Product: C=NP/C=C1/C(=N/F)NC1N
Barrier: 369 ± 3 kJ/mol
Reaction energy: -53 ± 3 kJ/mol

Reactant: C[C@@H]1OC(=C=S)SC[C@H]1F
Product: C=CC(F)CSC(=O)C=S
Barrier: 193 ± 3 kJ/mol
Reaction energy: -36 ± 3 kJ/mol

Reactant: C=CN(C)CC(=C)C
Product: C=C(C)CC/C=N\C
Barrier: 200 ± 3 kJ/mol
Reaction energy: -15 ± 2 kJ/mol

Reactant: C=CN(C)CC(=C)C
Product: CC1=CC(C)N(C)C1
Barrier: 304 ± 2 kJ/mol
Reaction energy: -65 ± 2 kJ/mol

Reactant: C=CN(C)CC(=C)C
Product: CN1C=CC(C)(C)C1
Barrier: 387 ± 3 kJ/mol
Reaction energy: -71 ± 2 kJ/mol

Reactant: CN(/C=C\S)CC1CCC1
Product: CN(CC1CCC1)C1CS1
Barrier: 159 ± 3 kJ/mol
Reaction energy: -15 ± 3 kJ/mol

Reactant: CN(/C=C\S)CC1CCC1
Product: C[SH+]/C=C\[N-]CC1CCC1
Barrier: 265 ± 9 kJ/mol
Reaction energy: 129 ± 3 kJ/mol

Reactant: CN(/C=C\S)CC1CCC1
Product: C/N=C\CS.C=C1CCC1
Barrier: 269 ± 3 kJ/mol
Reaction energy: 78 ± 3 kJ/mol

Reactant: CN(/C=C\S)CC1CCC1
Product: CN1C[C@@H]2CCC[C@@H](S)[C@H]21
Barrier: 356 ± 9 kJ/mol
Reaction energy: -69 ± 3 kJ/mol

Reactant: C=COC#CO.N=C1S[C@@H]2S[C@H]12
Product: C=COC(=C=O)[C@@]1(N)S[C@@H]2S[C@@H]21
Barrier: 10 ± 4 kJ/mol
Reaction energy: -217 ± 4 kJ/mol

Reactant: C=C1COCBS1
Product: CC1=[S+][BH-]=COC1
Barrier: 227 ± 2 kJ/mol
Reaction energy: 107 ± 2 kJ/mol

Reactant: C=C1COCBS1
Product: C=CCOCB=S
Barrier: 320 ± 9 kJ/mol
Reaction energy: 18 ± 2 kJ/mol

Reactant: C=C1COCBS1
Product: B1COC2(CC2)S1
Barrier: 336 ± 9 kJ/mol
Reaction energy: 33 ± 2 kJ/mol

Reactant: C=NC(C)(C=N)C(=C)Br
Product: C=N/C(C)=C(\C)Br.[C-]#[NH+]
Barrier: 254 ± 3 kJ/mol
Reaction energy: 76 ± 3 kJ/mol

Reactant: C=NC(C)(C=N)C(=C)Br
Product: Br.C#CC(C)(C=N)N=C
Barrier: 281 ± 3 kJ/mol
Reaction energy: 128 ± 3 kJ/mol

Reactant: C=NC(C)(C=N)C(=C)Br
Product: C#CBr.C=N/C(C)=C/N
Barrier: 286 ± 3 kJ/mol
Reaction energy: 183 ± 3 kJ/mol

Reactant: C=NC(C)(C=N)C(=C)Br
Product: C#CBr.C/N=C(\C)C=N
Barrier: 298 ± 3 kJ/mol
Reaction energy: 158 ± 3 kJ/mol

Reactant: C=NC(C)(C=N)C(=C)Br
Product: C=N[C@@]1(C)C=NC[C@@H]1Br
Barrier: 381 ± 3 kJ/mol
Reaction energy: -68 ± 3 kJ/mol

Reactant: CC[CH+]/C=C/COC
Product: C/C=C/C=C/C[OH+]C
Barrier: 213 ± 1 kJ/mol
Reaction energy: -12 ± 1 kJ/mol

Reactant: C=C=NC(=C)F.NSC(O)C=O
Product: C=C(/N=C(\C)F)OC(C=O)SN
Barrier: 106 ± 4 kJ/mol
Reaction energy: -143 ± 4 kJ/mol

Reactant: C=C=NC(=C)F.NSC(O)C=O
Product: C=C/N=C(\F)CC(=O)C(O)SN
Barrier: 223 ± 4 kJ/mol
Reaction energy: -183 ± 4 kJ/mol

Reactant: CN(/C=C/CF)C[N+](=O)[O-]
Product: CN(/C=C/CF)CON=O
Barrier: 165 ± 3 kJ/mol
Reaction energy: -3 ± 3 kJ/mol

Reactant: CN(/C=C/CF)C[N+](=O)[O-]
Product: C=NC.O=NO/C=C/CF
Barrier: 251 ± 3 kJ/mol
Reaction energy: 102 ± 3 kJ/mol

Reactant: CN(/C=C/CF)C[N+](=O)[O-]
Product: CN(/C=C/CF)/C=[N+](\[O-])O
Barrier: 267 ± 3 kJ/mol
Reaction energy: 57 ± 3 kJ/mol

Reactant: CN(/C=C/CF)C[N+](=O)[O-]
Product: C=N/C=C/CF.CON=O
Barrier: 375 ± 3 kJ/mol
Reaction energy: 96 ± 3 kJ/mol